Calculated reactions (electronic energies, gas phase; products apart; ±3 kJ/mol)

C=C(C)C(=C)[C:1](C)([NH2:2])[Cl:3]>>C=C(C)C(=C)[C:1](C)=[NH:2].[ClH:3]
broken C1-Cl3, N2-H4; formed Cl3-H4
barrier 85 kJ/mol   ΔE = +60 kJ/mol

C=[C:2](C(C)=[CH2:1])[C:3](C)(Cl)[NH2:4]>>C=[C:2]=C(C)[CH3:1].C[C:3](Cl)=[NH:4]
broken C2-C3, N4-H5; formed C1-H5
barrier 280 kJ/mol   ΔE = +113 kJ/mol

C=[C:2](C(C)=[CH2:1])[C:3](N)(Cl)[CH3:4]>>C=[C:2]=C(C)[CH3:1].N[C:3](Cl)=[CH2:4]
broken C2-C3, C4-H5; formed C1-H5
barrier 325 kJ/mol   ΔE = +153 kJ/mol